Calculated reaction energies (electronic energies, gas phase; reactants and products apart; machine-learned potential)

**C1=C2POCC12.Cl/C=C1\C=CN1**
- Cl[C@H]1C2=C[C@H](N2)[C@@]23POC[C@@H]2[C@@H]13: ΔE = -42.5 ± 0.8 kcal/mol  ([4+2] cycloaddition)
- Cl/C=C1/N=C[C@H]1[C@]12C[C@H]1COP2: ΔE = -70.3 ± 0.8 kcal/mol  (addition)
- Cl/C=C1/N=C[C@H]1[C@@H]1[C@H]2COP[C@H]21: ΔE = -70.4 ± 0.8 kcal/mol  (addition)
- Cl[C@H]1C2=C[C@H](N2)[C@H]2[C@@H]3COP[C@@]213: ΔE = -40.4 ± 0.8 kcal/mol  ([4+2] cycloaddition)
**CO[SiH](N)O/C=C(/N)O**
- CO[SiH](N)OC=C=O.N: ΔE = +25.4 ± 0.6 kcal/mol  (loss of ammonia)
- CO[SiH](N)OC=C=N.O: ΔE = +30.6 ± 0.6 kcal/mol  (loss of water)
**C=C(C)C(C)(C)OCF**
- CC(C)=C(C)C.O=CF: ΔE = -1.3 ± 0.7 kcal/mol
- C=C(C)C(=C)C.OCF: ΔE = +16.9 ± 0.6 kcal/mol
- CC1(C)CC1(C)OCF: ΔE = +7.8 ± 0.6 kcal/mol
**CC(C)N=N.COC(C)N=S**
- CO/C(C)=N/SN(N)C(C)C: ΔE = -42.2 ± 2.1 kcal/mol  (addition)
**C=CCCC(N)=O**
- C=CCCC(=N)O: ΔE = +11.5 ± 0.5 kcal/mol  ([1,3] hydrogen shift)
- C=CCOC(=C)N: ΔE = +32.9 ± 0.5 kcal/mol  ([3,3] sigmatropic shift)
- NC1(O)CC=CC1: ΔE = +8.1 ± 0.5 kcal/mol
- N[C@]12CC[C@H](C1)O2: ΔE = +23.1 ± 0.5 kcal/mol
- CC1CCC(=O)N1: ΔE = -15.9 ± 0.5 kcal/mol
- N=C1CCCCO1: ΔE = +4.8 ± 0.5 kcal/mol
- C=CC/C=C(/N)O: ΔE = +23.1 ± 0.5 kcal/mol  ([1,3] hydrogen shift)
- C=C.C=CC(N)=O: ΔE = +25.9 ± 0.5 kcal/mol  (loss of ethylene)
- O=C1CCCCN1: ΔE = -14.3 ± 0.5 kcal/mol
- C=CCC.N=C=O: ΔE = +16.1 ± 0.5 kcal/mol  (loss of isocyanic acid)
- NC1CC=CCO1: ΔE = +14.7 ± 0.5 kcal/mol
**NC(=O)CCc1ccccc1**
- N=C(O)CCc1ccccc1: ΔE = +12.3 ± 0.8 kcal/mol  ([1,3] hydrogen shift)
- CCc1ccccc1.N=C=O: ΔE = +16.9 ± 0.8 kcal/mol  (loss of isocyanic acid)
- N=C1CC[C@H]2C=CC=C[C@@H]2O1: ΔE = +41.3 ± 0.8 kcal/mol
- O=C1CC[C@H]2C=CC=C[C@@H]2N1: ΔE = +23.3 ± 0.8 kcal/mol
**NC(=O)CC(F)(F)F**
- N=C(O)CC(F)(F)F: ΔE = +11.8 ± 0.6 kcal/mol  ([1,3] hydrogen shift)
- N/C(O)=C\C(F)(F)F: ΔE = +20.5 ± 0.6 kcal/mol  ([1,3] hydrogen shift)
- F.NC(=O)C=C(F)F: ΔE = +29.5 ± 0.6 kcal/mol  (loss of hydrogen fluoride)
- N.O=C=CC(F)(F)F: ΔE = +39.3 ± 0.6 kcal/mol  (loss of ammonia)
- C=C(F)F.NC(=O)F: ΔE = +29.8 ± 0.6 kcal/mol
- CC(F)(F)F.N=C=O: ΔE = +11.6 ± 0.6 kcal/mol  (loss of isocyanic acid)
- NC(=O)C(F)(F)CF: ΔE = +17.4 ± 0.6 kcal/mol
**COCCC(N)=O**
- COCCC(=N)O: ΔE = +13.5 ± 0.5 kcal/mol  ([1,3] hydrogen shift)
- C=CC(N)=O.CO: ΔE = +18.2 ± 0.5 kcal/mol  (loss of methanol)
- COC/C=C(\N)O: ΔE = +23.2 ± 0.5 kcal/mol  ([1,3] hydrogen shift)
- COCC=C=O.N: ΔE = +39.4 ± 0.5 kcal/mol  (loss of ammonia)
- NC1(O)CCOC1: ΔE = +9.4 ± 0.5 kcal/mol
- C=O.CCC(N)=O: ΔE = +10.4 ± 0.5 kcal/mol  (loss of formaldehyde)
- CCOC.N=C=O: ΔE = +17.2 ± 0.5 kcal/mol  (loss of isocyanic acid)
- CNC(=O)CCO: ΔE = -5.7 ± 0.5 kcal/mol